Calculated relative energies of isomers, kcal/mol (gas phase, electronic energies; best shapes found; ±0.6 kcal/mol)

isomer,energy
NC1=NCNSC1S,0.0
N=C/N=C(/N)C(S)S,2.3
N=C1NCNSC1S,2.6
NC1(C=S)NCNS1,12.9
NC1=NCN[SH+]C1[S-],34.7

isomer,energy
CC(C)(N)C1=NCS1,0.0
C=NC(=S)C(C)(C)N,2.5
CC1(C)[NH2+]CN=C1[S-],10.0
C=N[C@@]1(S)C[C@]1(C)N,19.5

isomer,energy
COC(O)Cc1ccc(N)cc1,0.0
CO[C@@H]1CC2=CC=C(N)C[C@@H]2O1,23.9
COC(O)CC1=CCC(=N)C=C1,27.9

isomer,energy
N=C=NCC(=O)NCN,0.0
NC/N=C/C=N\C(N)=O,4.1
N=C1N=CC(NCN)O1,10.1
N=C(O)/N=C\C=N\CN,21.4
N=C(O)/N=C\C=N/CN,24.2
N#C/N=C\C(O)NCN,25.5

isomer,energy
CC(=N)/C=C(/C)C=N,0.0
CC1=CC(C)=NNC1,3.4
CC1=CC(C)NN=C1,5.9
CC1=CNNC(C)=C1,13.9
CC1=C[N-][NH+]=C(C)C1,18.8

isomer,energy
CC(=C=O)C(=O)C(N)=O,0.0
COC(=C=C=O)C(N)=O,35.4
COC(=C=C=O)C(=N)O,54.2

isomer,energy
C=C(C=N)C(C)F,0.0
C[C@@]1(C=N)C[C@H]1F,12.1
CC(F)C1=CNC1,21.9
C[C@@H](F)[C@@]1(C)C=N1,24.1

isomer,energy
C/C=C(\Cl)C(C)(C)Br,0.0
CC(C)=C(Cl)C(C)Br,0.2
C/C(Cl)=C/C(C)(C)Br,1.7

isomer,energy
CCN1C=C(C)CN1,0.0
CC[N+]1=CC(C)C[N-]1,8.4
CC[NH+]1[C-]=C(C)CN1,47.8

isomer,energy
CC1=C(N)CC(=O)O1,0.0
C/C(O)=C(\N)C=C=O,29.5
CC(=O)C1(N)CC1=O,40.1